Loss of hydrogen cyanide, calculated barrier and reaction energy (electronic energies, gas phase; products apart; closed-shell steps only; machine-learned potential)

barrier, reaction energy in kcal/mol
CCN(C)C(C)(O)C#N → C#N.CCN(C)C(C)=O: 28.1 ± 0.7, -2.9 ± 0.6
C=NN(C)C(=C)CO → C#N.C/N=C(/C)CO: 40.5 ± 0.6, -11.7 ± 0.6
C=NCC(Cl)=C=NC → C#N.C=C(Cl)/C=N/C: 42.8 ± 0.6, -10.1 ± 0.6
C=C=C(N=C)OC[SiH2]S → C#N.CC#COC[SiH2]S: 50.1 ± 0.6, 12.1 ± 0.6
C=CC(N)N/C=C\CC#N → C#N.C=C/C=N/C(N)C=C: 50.9 ± 0.7, 25.0 ± 0.7
C=NN(CS)C(C)=O → C#N.C/C(O)=N\CS: 51.6 ± 0.6, -0.3 ± 0.6
C=NO[C@@](C)(F)[C@@H](C)S → C#N.C[C@@H](S)[C@@](C)(O)F: 54.1 ± 0.6, -27.9 ± 0.6
C=NN(CS)C(C)=O → C#N.C/C(O)=N/CS: 62.3 ± 0.6, -0.3 ± 0.6
C=NN(C)C(=C)CO → C#N.C=C(CO)NC: 64.5 ± 0.6, -11.7 ± 0.6
C=CC(CC#N)N/C=C/c1cccs1 → C#N.C=CC(=C)N/C=C/c1cccs1: 78.0 ± 2.2, 21.8 ± 1.0